Isomers by computed energy, kcal/mol (electronic energies, gas phase; best shapes found; machine-learned potential)

CNC1(C)CNCO1  0.0
C=C(CNCO)NC  9.3 ± 0.6
CNC1CNCOC1  12.7 ± 0.6

C=C(C)/C(=N\O)C(C)N  0.0
CC(C)=C(CC=N)NO  8.0 ± 0.6
C=C(C)[C@@]1(NO)C[C@H]1N  21.4 ± 0.6
CC1(C)ON[C@@]12C[C@H]2N  27.1 ± 0.6
CC1(C)N[C@@H]2C[C@@]21NO  30.9 ± 0.6
CC1(C)N(O)[C@@]12C[C@H]2N  33.6 ± 0.6
C=C(C)[C@@]1([NH2+][O-])C[C@H]1N  40.3 ± 0.6

COC1(C)CCSN1  0.0
COC(C)(N)CC=S  5.9 ± 0.6
CO/C(C)=C/CSN  13.8 ± 0.6
C=CC(C)(NS)OC  22.3 ± 0.6

C[C@H]1OCNC(=O)[C@@H](C)S1  0.0
C=NC(=O)[C@@H](C)S[C@@H](C)O  18.4 ± 0.7
C=N/C(O)=C(/C)SC(C)O  34.3 ± 0.7
C[C-](O)[S+]1C(C)C(=O)N1C  53.1 ± 0.7

CO[C@@H](C)C(=O)[C@H](C)Cl  0.0
C[C@H](Cl)[C@]1(O)CO[C@H]1C  6.0 ± 0.6
COC(C)/C(O)=C(/C)Cl  7.5 ± 0.6
CO/C(C)=C(\O)C(C)Cl  9.0 ± 0.6

C=CC#CC(C)(N)CC  0.0
C=C/C=C1/NC1(C)CC  4.1 ± 0.6
CC=C=C1NC1(C)CC  19.3 ± 0.7
C=C[C@@H]1CC[C@]2(C)[NH2+][C-]12  34.3 ± 0.6

CNN(C)C1=C(N)NCC=C1  0.0
CNN(C)C1=CC[C@@H]2N[C@]12N  12.2 ± 0.8
CNN(C)C1=C([NH-])[NH2+]CC=C1  35.8 ± 0.8
CNN(C)C1=C([NH3+])[N-]CC=C1  37.2 ± 0.8

CCC1=CC=CC1(F)F  0.0
F[C@@]12CC=C[C@]1(F)CC2  5.2 ± 0.6
CCC1=C(F)C=CC1F  7.7 ± 0.6
CCC1(F)C=CC=C1F  8.3 ± 0.6
F[C@@H]1C=C[C@H]2CC[C@@]12F  8.9 ± 0.6
CCC1C=CC(F)=C1F  9.6 ± 0.6

C/C=C/N=C=O  0.0
C/C=N\C=C=O  26.8 ± 0.4
C=CC1NC1=O  38.1 ± 0.4
CC1N=C1C=O  44.6 ± 0.4
C[C@@H]1[C@@H]2C(=O)N12  45.2 ± 0.4
CC1NC1=C=O  51.9 ± 0.4

C=C(C)COC(C)=O  0.0
C=CC(C)OC(C)=O  0.1 ± 0.3
C/C=C\COC(C)=O  1.7 ± 0.3
CC(=O)O[C@@H]1C[C@@H]1C  8.6 ± 0.3
C[C@@]1(O)C[C@H]2C[C@H]2O1  17.7 ± 0.3
C=C(O)O[C@@H]1C[C@@H]1C  33.7 ± 0.3